Easiest reactions found, calculated (gas phase, electronic energies; products apart; closed-shell steps only; machine-learned potential)

{
  "reactant": "C[C@@]12C[C@@H]1OC(=O)O2",
  "reactions_kj_mol": [
    {
      "product": "C=CC(C)=O.O=C=O",
      "barrier": 194,
      "reaction_energy": -81,
      "error": 1,
      "type": "loss of carbon dioxide"
    },
    {
      "product": "Cc1oc(=O)oc1C",
      "barrier": 279,
      "reaction_energy": -77,
      "error": 1
    },
    {
      "product": "C=C1OC(=O)OC1C",
      "barrier": 289,
      "reaction_energy": -55,
      "error": 2
    },
    {
      "product": "CC1(OC(=O)O)C=C1",
      "barrier": 364,
      "reaction_energy": 102,
      "error": 1
    }
  ]
}

* * *

{
  "reactant": "COCCC1(N)NCO1",
  "reactions_kj_mol": [
    {
      "product": "C=O.COCCC(=N)N",
      "barrier": 108,
      "reaction_energy": 6,
      "error": 3,
      "type": "retro-[2+2] cycloaddition"
    },
    {
      "product": "C=N.COCCC(N)=O",
      "barrier": 169,
      "reaction_energy": -42,
      "error": 3,
      "type": "retro-[2+2] cycloaddition"
    }
  ]
}

* * *

{
  "reactant": "C#CC(N)(C=C)CCCl",
  "reactions_kj_mol": [
    {
      "product": "C#C/C(N)=C\\C.C=CCl",
      "barrier": 237,
      "reaction_energy": 75,
      "error": 3
    },
    {
      "product": "C#C.C=C=C(N)CCCl",
      "barrier": 276,
      "reaction_energy": 143,
      "error": 3,
      "type": "loss of acetylene"
    },
    {
      "product": "C#C/C(C=C)=C/CCl.N",
      "barrier": 279,
      "reaction_energy": 42,
      "error": 3,
      "type": "loss of ammonia"
    },
    {
      "product": "C#CC([NH3+])([C-]=C)CCCl",
      "barrier": 288,
      "reaction_energy": 284,
      "error": 3,
      "type": "[1,3] hydrogen shift"
    },
    {
      "product": "C#C.C=CC(=N)CCCl",
      "barrier": 299,
      "reaction_energy": 71,
      "error": 3,
      "type": "loss of acetylene"
    },
    {
      "product": "C#CC(=N)CCCl.C=C",
      "barrier": 325,
      "reaction_energy": 70,
      "error": 9,
      "type": "loss of ethylene"
    },
    {
      "product": "C=CC1(CCCl)NC1=C",
      "barrier": 377,
      "reaction_energy": 13,
      "error": 3
    }
  ]
}

* * *

{
  "reactant": "CC1=CC(C)CN1N",
  "reactions_kj_mol": [
    {
      "product": "C/C(=N\\N)[C@@H]1C[C@H]1C",
      "barrier": 264,
      "reaction_energy": 43,
      "error": 9,
      "type": "[1,3] shift of a group"
    },
    {
      "product": "CC1=[N+]([NH-])CC(C)C1",
      "barrier": 295,
      "reaction_energy": 35,
      "error": 2,
      "type": "[1,4] hydrogen shift"
    },
    {
      "product": "C=C1[CH-]C(C)C[NH+]1N",
      "barrier": 336,
      "reaction_energy": 234,
      "error": 2,
      "type": "[1,3] hydrogen shift"
    }
  ]
}

* * *

{
  "reactant": "C=COOC(C)C=C",
  "reactions_kj_mol": [
    {
      "product": "C=CC(C)=O.CC=O",
      "barrier": 68,
      "reaction_energy": -275,
      "error": 2,
      "type": "loss of acetaldehyde"
    },
    {
      "product": "C=CC(C)OCC=O",
      "barrier": 87,
      "reaction_energy": -256,
      "error": 8,
      "type": "[1,3] shift of a group"
    }
  ]
}

* * *

{
  "reactant": "CCC1(C=O)CN(C)C1",
  "reactions_kj_mol": [
    {
      "product": "C=C(C=O)CC.C=NC",
      "barrier": 259,
      "reaction_energy": 42,
      "error": 9,
      "type": "retro-[2+2] cycloaddition"
    },
    {
      "product": "C=O.CCC1=CN(C)C1",
      "barrier": 278,
      "reaction_energy": 146,
      "error": 3,
      "type": "loss of formaldehyde"
    }
  ]
}

* * *

{
  "reactant": "CB1COCC1N",
  "reactions_kj_mol": [
    {
      "product": "C[BH-]1COCC1=[NH2+]",
      "barrier": 61,
      "reaction_energy": 58,
      "error": 2,
      "type": "[1,2] hydrogen shift"
    },
    {
      "product": "C=CN.CB1CO1",
      "barrier": 156,
      "reaction_energy": 27,
      "error": 2
    },
    {
      "product": "CBCO/C=C/N",
      "barrier": 171,
      "reaction_energy": 93,
      "error": 2
    },
    {
      "product": "CBCOCC=N",
      "barrier": 194,
      "reaction_energy": 79,
      "error": 2
    }
  ]
}

* * *

{
  "reactant": "CC1(CCl)N=NCCC1=O",
  "reactions_kj_mol": [
    {
      "product": "CC1=NN=CCC1=O.CCl",
      "barrier": 282,
      "reaction_energy": 65,
      "error": 3,
      "type": "loss of chloromethane"
    },
    {
      "product": "C.O=C1CC=NN=C1CCl",
      "barrier": 294,
      "reaction_energy": 63,
      "error": 3,
      "type": "loss of methane"
    },
    {
      "product": "C=C/C(O)=C(/C)CCl.N#N",
      "barrier": 312,
      "reaction_energy": -133,
      "error": 3,
      "type": "loss of nitrogen"
    },
    {
      "product": "C/C(CCl)=N/NCC=C=O",
      "barrier": 324,
      "reaction_energy": 64,
      "error": 3
    }
  ]
}

* * *

{
  "reactant": "CCC1(/C=C\\O)CNCO1",
  "reactions_kj_mol": [
    {
      "product": "CC/C(=C/C=O)CNCO",
      "barrier": 132,
      "reaction_energy": 26,
      "error": 3
    },
    {
      "product": "CC/C(=C\\C=O)CNCO",
      "barrier": 143,
      "reaction_energy": 22,
      "error": 3
    },
    {
      "product": "C=NCC(O)(/C=C\\O)CC",
      "barrier": 280,
      "reaction_energy": 34,
      "error": 3
    },
    {
      "product": "CC.O=C/C=C1\\CNCO1",
      "barrier": 288,
      "reaction_energy": 43,
      "error": 3,
      "type": "loss of ethane"
    },
    {
      "product": "CC/C(=C\\C=O)OCNC",
      "barrier": 288,
      "reaction_energy": 25,
      "error": 3
    },
    {
      "product": "C/C=C(/C=C\\O)CNCO",
      "barrier": 331,
      "reaction_energy": 59,
      "error": 3
    },
    {
      "product": "CCC(=C=CO)CNCO",
      "barrier": 343,
      "reaction_energy": 125,
      "error": 3
    }
  ]
}

* * *

{
  "reactant": "C#CC(=C=CO)OC",
  "reactions_kj_mol": [
    {
      "product": "C#C/C(=C\\C=O)OC",
      "barrier": 158,
      "reaction_energy": -114,
      "error": 1,
      "type": "[1,3] hydrogen shift"
    },
    {
      "product": "C=C1C(C=O)=C1OC",
      "barrier": 161,
      "reaction_energy": -20,
      "error": 1
    },
    {
      "product": "C#C/C(=C/C=O)OC",
      "barrier": 186,
      "reaction_energy": -104,
      "error": 1,
      "type": "[1,3] hydrogen shift"
    },
    {
      "product": "C#CC#CCO.C=O",
      "barrier": 218,
      "reaction_energy": 51,
      "error": 1,
      "type": "loss of formaldehyde"
    },
    {
      "product": "C=C=C(C#CO)OC",
      "barrier": 243,
      "reaction_energy": 39,
      "error": 1,
      "type": "[1,5] hydrogen shift"
    },
    {
      "product": "C#C/C(=C\\[C]O)OC",
      "barrier": 276,
      "reaction_energy": 108,
      "error": 1,
      "type": "[1,2] hydrogen shift"
    }
  ]
}

* * *

{
  "reactant": "C[C@@H]1N[C@@H](O)O[C@]1(N)NO",
  "reactions_kj_mol": [
    {
      "product": "C[C@H](NC=O)[C@](N)(O)NO",
      "barrier": 163,
      "reaction_energy": -41,
      "error": 3
    },
    {
      "product": "C[C@H](/N=C/O)[C@](N)(O)NO",
      "barrier": 190,
      "reaction_energy": 9,
      "error": 3
    },
    {
      "product": "C[C@@H]1N=CO[C@]1(N)NO.O",
      "barrier": 221,
      "reaction_energy": 32,
      "error": 3,
      "type": "loss of water"
    },
    {
      "product": "C[C@@H]1N[C@@H](O)O/C1=N\\O.N",
      "barrier": 250,
      "reaction_energy": 35,
      "error": 3,
      "type": "loss of ammonia"
    },
    {
      "product": "C[C-]1N[C@@H](O)O[C@]1([NH3+])NO",
      "barrier": 310,
      "reaction_energy": 286,
      "error": 3,
      "type": "[1,3] hydrogen shift"
    }
  ]
}

* * *

{
  "reactant": "C/C=N/SC(C)(C)CC",
  "reactions_kj_mol": [
    {
      "product": "CC=C(C)C.CCN=S",
      "barrier": 240,
      "reaction_energy": 180,
      "error": 9
    },
    {
      "product": "C=C(C)CC.CCN=S",
      "barrier": 254,
      "reaction_energy": 185,
      "error": 9
    }
  ]
}